[R]C=C=O with furan (addition): calculated barriers for 5 substituents R (gas phase, no zero-point energy; relative to separate molecules; closed-shell steps only; lowest routes found)

R = dimethylamino: CN(C)C=C=O.c1ccoc1 → CN(C)C(=C=O)C1C=CCO1

| R | barrier (kcal/mol) | reaction energy (kcal/mol) |
|---|---|---|
| ethyl | 52.1 ± 0.4 | -4.2 ± 0.4 |
| dimethylamino | 52.3 ± 0.8 | -6.3 ± 0.8 |
| dimethylphosphino | 52.5 ± 0.8 | -3.5 ± 0.8 |
| H | 54.5 ± 0.3 | -1.9 ± 0.3 |
| 2-oxopropyl | 57.8 ± 0.5 | -3.3 ± 0.5 |